Loss of methanol: 6 computed examples (electronic energies, gas phase; products apart; closed-shell steps only)

barrier, reaction energy in eV
- C/C=N/[C@H](OC)[C@@H](C)CC → C=C/N=C/C(C)CC.CO: 3.27 ± 0.03, 0.82 ± 0.03
- COOC1C=C(C)C1 → CC1=CC(=O)C1.CO: 1.75 ± 0.09, -2.44 ± 0.01
- CO[C@H]1CCS[C@H](F)C1 → CO.FC1C=CCCS1: 3.10 ± 0.03, 0.82 ± 0.03
- CCC(F)(F)OC → CC=C(F)F.CO: 3.73 ± 0.02, 1.61 ± 0.02
- CO[C@H]1CCS[C@H](F)C1 → CO.FC1CC=CCS1: 3.11 ± 0.03, 0.81 ± 0.03
- CO[C@]1(ON)N=CN[C@H]1O → CO.NOC1=NC=NC1O: 2.68 ± 0.03, 0.98 ± 0.03